Easiest reactions found, calculated (gas phase, no zero-point energy; products apart; closed-shell steps only; machine-learned potential)

OCC1=CCCC1

| product | barrier (kcal/mol) | reaction energy (kcal/mol) |
|---|---|---|
| C1CCC2(C1)CO2 | 71.8 ± 0.3 | +11.0 ± 0.3 |
| C1=CCCC1.C=O | 82.3 ± 2.0 | +21.1 ± 0.3 |
| C=C1C=CCC1.O | 85.7 ± 0.3 | +7.7 ± 0.3 |

* * *

FC(F)(F)c1ccc(C2=CCCC2S)cc1

| product | barrier (kcal/mol) | reaction energy (kcal/mol) |
|---|---|---|
| FC(F)(F)c1ccc(C2=CCC=C2)cc1.S | 48.9 ± 1.1 | +16.8 ± 1.1 |
| FC(F)(F)c1ccc([C@]23CCC[C@H]2S3)cc1 | 52.7 ± 1.1 | -3.4 ± 1.1 |
| CC/C=C(\C=S)c1ccc(C(F)(F)F)cc1 | 77.7 ± 1.1 | +15.9 ± 1.1 |

* * *

CC(=O)C1=CCCC1C(N)=O

| product | barrier (kcal/mol) | reaction energy (kcal/mol) |
|---|---|---|
| C/C(O)=C1\C=CCC1C(=N)O | 42.6 ± 0.8 | +22.1 ± 0.8 |
| CC(=O)C1=CCC=C1.NC=O | 69.3 ± 0.8 | +28.7 ± 0.8 |
| CC(=O)C1=CCCC1.N=C=O | 70.6 ± 0.8 | +21.0 ± 0.8 |
| CC(=O)[C@H]1[C@H]2CC[C@@H]1C(=O)N2 | 85.9 ± 2.2 | +2.6 ± 0.8 |

* * *

C1=C(c2ccco2)[C@H]([C@H]2CO2)CC1

| product | barrier (kcal/mol) | reaction energy (kcal/mol) |
|---|---|---|
| O=CCC1CCC=C1c1ccco1 | 61.4 ± 2.1 | -20.6 ± 0.5 |
| CC(=O)C1CCC=C1c1ccco1 | 69.3 ± 2.1 | -28.9 ± 0.5 |

* * *

OB(O)C1=CCCC1O

| product | barrier (kcal/mol) | reaction energy (kcal/mol) |
|---|---|---|
| O.OB(O)C1=CCC=C1 | 66.7 ± 0.6 | +13.6 ± 0.6 |
| O=BO.OC1C=CCC1 | 72.7 ± 0.7 | +32.1 ± 0.6 |
| OB(O)[C@]12CCC[C@H]1O2 | 76.9 ± 0.7 | +13.0 ± 0.6 |
| CC/C=C(\C=O)B(O)O | 82.9 ± 0.6 | +3.4 ± 0.6 |
| O=CCC/C=C/B(O)O | 89.1 ± 0.7 | +14.0 ± 0.6 |

* * *

N#CC1=CCCC1c1ccco1

| product | barrier (kcal/mol) | reaction energy (kcal/mol) |
|---|---|---|
| N#C[C@H]1C2=C3OC=C[C@@H]3[C@@H]1CC2 | 124.3 ± 0.9 | +54.3 ± 0.8 |